Calculated reactions (gas phase, no zero-point energy; closed-shell steps only; from a machine-learned potential)

C/[CH:1]=C1/C[CH2:2][CH2:3][S:4]1>>C[CH2:1]C(C[CH:2]=[CH2:3])=[S:4]
broken C2–H5, C3–S4; formed C1–H5
Ea = 331 ± 2 kJ/mol   ΔE = 80 ± 2 kJ/mol

C/[CH:1]=C1/CC[CH2:2]S1>>C[CH2:1]C1=[S+][CH-:2]CC1
broken C2–H3; formed C1–H3
Ea = 356 ± 9 kJ/mol   ΔE = 168 ± 2 kJ/mol

C/C=[C:1]1/[CH2:2]CC[S:3]1>>CC=[C:1]=[CH:2]CC[SH:3]
broken C1–S3, C2–H4; formed S3–H4
Ea = 362 ± 2 kJ/mol   ΔE = 141 ± 2 kJ/mol

C(=C1\CC[CH2:2][S:3]1)/[CH3:1]>>C(C(CC[CH3:2])=[S:3])=[CH2:1]
broken C1–H4, C2–S3; formed C2–H4
Ea = 366 ± 9 kJ/mol   ΔE = 67 ± 2 kJ/mol